Computed reactions, easiest found (gas phase, electronic energies; reactants and products apart; from a machine-learned potential)

C/C(=N/O)NN.NCCC1=CC1
* CC(N=O)(NN)C1(CCN)CC1, barrier 124 ± 4 kJ/mol; ΔE = -113 ± 4 kJ/mol  (addition)

* * *

C=C(C)[C@@](C)(F)[C@H](C)O
* CC(C)=C(C)F.CC=O, barrier 192 ± 3 kJ/mol; ΔE = 59 ± 3 kJ/mol  (loss of acetaldehyde)
* C=CO.CC(C)=C(C)F, barrier 262 ± 3 kJ/mol; ΔE = 98 ± 3 kJ/mol
* C[C@@H]1OC(C)(C)[C@@]1(C)F, barrier 276 ± 3 kJ/mol; ΔE = 10 ± 3 kJ/mol
* C=C(C)[C@](C)(O)[C@@H](C)F, barrier 294 ± 3 kJ/mol; ΔE = 9 ± 3 kJ/mol
* C[C@@H]1CO[C@@H](C)[C@]1(C)F, barrier 309 ± 3 kJ/mol; ΔE = -37 ± 3 kJ/mol
* C[C@@H]1OC[C@H](C)[C@@]1(C)F, barrier 330 ± 3 kJ/mol; ΔE = -33 ± 3 kJ/mol
* C=C(C)C(C)F.CC=O, barrier 385 ± 3 kJ/mol; ΔE = 69 ± 3 kJ/mol  (loss of acetaldehyde)

* * *

NC(=S)OC=S.OCC1=NCC1
* N=C=S.OC=S.OCC1=NCC1, barrier 128 ± 4 kJ/mol; ΔE = 35 ± 4 kJ/mol
* NC(=S)O[C@@H](S)[C@]1(CO)CC=N1, barrier 162 ± 4 kJ/mol; ΔE = -85 ± 4 kJ/mol  (addition)
* N[C@@H](OC=S)S[C@@]1(CO)CC=N1, barrier 208 ± 4 kJ/mol; ΔE = -19 ± 4 kJ/mol  (addition)
* CC/N=C(/CO)NC(=S)OC=S, barrier 305 ± 4 kJ/mol; ΔE = -104 ± 4 kJ/mol
* OC/C=N/CCNC(=S)OC=S, barrier 358 ± 4 kJ/mol; ΔE = -95 ± 4 kJ/mol

* * *

OC(S)(CF)C1=CCC1
* FCC(=S)C1=CCC1.O, barrier 164 ± 3 kJ/mol; ΔE = 33 ± 3 kJ/mol  (loss of water)
* O=C(CF)C1=CCC1.S, barrier 185 ± 3 kJ/mol; ΔE = 37 ± 3 kJ/mol  (loss of hydrogen sulfide)
* OC1(CF)SC12CCC2, barrier 208 ± 3 kJ/mol; ΔE = -29 ± 3 kJ/mol
* O/C(CF)=C1\C=CC1.S, barrier 247 ± 3 kJ/mol; ΔE = 83 ± 3 kJ/mol  (loss of hydrogen sulfide)
* F/C=C(\S)C1=CCC1.O, barrier 306 ± 3 kJ/mol; ΔE = 44 ± 3 kJ/mol  (loss of water)
* FC/C(S)=C1\C=CC1.O, barrier 354 ± 3 kJ/mol; ΔE = 52 ± 3 kJ/mol  (loss of water)

* * *

C=C=N[C@@H]1OCC[C@H]1C
* CC#N.CC1=COCC1, barrier 146 ± 3 kJ/mol; ΔE = -32 ± 3 kJ/mol
* C=C/N=C\C(C)CC=O, barrier 182 ± 3 kJ/mol; ΔE = -3 ± 3 kJ/mol
* C=CCCO/C=N/C=C, barrier 235 ± 3 kJ/mol; ΔE = 16 ± 3 kJ/mol
* CC(C=O)CCCC#N, barrier 278 ± 3 kJ/mol; ΔE = -116 ± 3 kJ/mol
* CC1=N[C@@H]2O[C@H]1C[C@H]2C, barrier 321 ± 3 kJ/mol; ΔE = -100 ± 3 kJ/mol
* C=C=N[C@H](O)[C@H](C)C=C, barrier 352 ± 3 kJ/mol; ΔE = 41 ± 3 kJ/mol
* C=C=N/C=C(\C)CCO, barrier 360 ± 3 kJ/mol; ΔE = 42 ± 3 kJ/mol

* * *

CC[C@@H]1N=N[C@H]1C
* C/C=N/N=C/CC, barrier 135 ± 2 kJ/mol; ΔE = -55 ± 2 kJ/mol  (ring opening)
* C/C=C/CC.N#N, barrier 153 ± 9 kJ/mol; ΔE = -229 ± 2 kJ/mol  (retro-[2+2] cycloaddition)
* C=C.CC1C=NN1, barrier 249 ± 2 kJ/mol; ΔE = 130 ± 2 kJ/mol  (loss of ethylene)

* * *

C/N=C/[C@@]1(C)C(N)=N[C@@H]1O
* C/N=C/C(C)=C(N)/N=C/O, barrier 100 ± 3 kJ/mol; ΔE = -47 ± 3 kJ/mol  (ring opening)
* C/N=C/C(C)=C(N)\N=C/O, barrier 145 ± 3 kJ/mol; ΔE = -37 ± 3 kJ/mol  (ring opening)
* CN/C=C(C)/C(N)=N\C=O, barrier 205 ± 3 kJ/mol; ΔE = -69 ± 3 kJ/mol
* C/N=C/C(C)(C=O)C(=N)N, barrier 208 ± 3 kJ/mol; ΔE = -46 ± 3 kJ/mol

* * *

CC1CSSC(=S)O1
* C=CCSSC(=O)S, barrier 185 ± 2 kJ/mol; ΔE = 2 ± 2 kJ/mol
* C=CCSSC(O)=S, barrier 224 ± 2 kJ/mol; ΔE = 24 ± 2 kJ/mol
* C/C=C/SSC(=O)S, barrier 228 ± 2 kJ/mol; ΔE = -5 ± 2 kJ/mol
* CC1CSS1.O=C=S, barrier 237 ± 9 kJ/mol; ΔE = -26 ± 2 kJ/mol
* C/C=C\SSC(=O)S, barrier 238 ± 2 kJ/mol; ΔE = -6 ± 2 kJ/mol
* CCC=S=S.O=C=S, barrier 248 ± 2 kJ/mol; ΔE = 1 ± 2 kJ/mol
* CC(C=S)OC(=S)S, barrier 261 ± 2 kJ/mol; ΔE = 64 ± 2 kJ/mol
* CC(=O)CSSC=S, barrier 287 ± 2 kJ/mol; ΔE = 7 ± 2 kJ/mol